Isomers by computed energy, kcal/mol (electronic energies, gas phase; best shapes found)

Nc1cc(=O)ccs1 < C=CSC(=N)C=C=O < C=CSC(N)=C=C=O < NC#CC(=O)CC=S < C/C=[S+]\C(=N)C#C[O-]
0.0, 32.4 ± 0.6, 39.9 ± 0.6, 51.3 ± 0.6, 75.5 ± 0.7

C[C@H](O)[C@H](CO)OC=O < OC[C@@H]1O[C@H](O)C[C@@H]1O < O=CC[C@H](O)[C@@H](O)CO
0.0, 3.8 ± 0.4, 8.2 ± 0.4

CC(C)=CC1=CNCC1 < C=C(C)/C=C1/CCNC1 < C[C@H]1C[C@@H]1C1=CNCC1 < C=NCC/C=C/C(=C)C
0.0, 6.7 ± 0.6, 11.1 ± 0.6, 17.1 ± 0.6

CC(=O)C[C@H](O)[C@H](O)CC(=O)O < C/C(O)=C/[C@H](O)[C@H](O)CC(=O)O < CC(=O)C[C@@H]1OC(O)(O)C[C@H]1O < C=C(O)C[C@H](O)[C@H](O)CC(=O)O < C/C(O)=C\[C@H](O)[C@H](O)CC(=O)O
0.0, 9.6 ± 0.5, 9.7 ± 0.5, 13.7 ± 0.5, 13.9 ± 0.5

CC(=O)CC[C@@H]1OC(C)=C[C@@H]1O < C/C=C1/O[C@@H](CCC(C)=O)[C@H]1O < CC#C[C@H](O)[C@@H](O)CCC(C)=O < CC#C[C@H](O)[C@@H](O)C/C=C(/C)O
0.0, 22.8 ± 0.5, 26.7 ± 0.5, 36.4 ± 0.5

C=C(C)[C@H]1CCN[C@@H]1CN < C=C(C)/C(=C\CN)CCN < C=C(C)[C@H](CCN)[C@@H]1CN1
0.0, 11.9 ± 0.7, 23.3 ± 0.7

O[C@H]1CO[C@@H](O)C1 < O[C@H]1CO[C@H](O)C1 < O=CCC(O)CO < O/C=C\C(O)CO < OC[C@H]1C[C@@H](O)O1 < OC[C@H]1C[C@H](O)O1
0.0, 0.9 ± 0.3, 3.3 ± 0.3, 10.4 ± 0.3, 15.3 ± 0.3, 16.9 ± 0.3

CC1=CCN[C@](C)(O)[C@@]1(O)F < C[C@H]1[C@H]2CN[C@](C)(O2)[C@@]1(O)F < CC(=O)C(O)(F)/C(C)=C\CN
0.0, 2.3 ± 0.8, 12.8 ± 0.8

BC(O)C(=O)OCF < [O+]#CC(O)[BH2-]OCF < B[C@H]1O[C@@]1(O)OCF
0.0, 10.3 ± 0.6, 27.2 ± 0.6

C=C(C)[C@H](O)[C@@H](C)O < C[C@H]1OC(C)(C)[C@@H]1O < C/C(=C\C(C)O)CO
0.0, 3.6 ± 0.3, 4.0 ± 0.3